Addition, calculated (gas phase, no zero-point energy; relative to separate molecules; closed-shell steps only; from a machine-learned potential)

reaction energy, barrier in kJ/mol
BO.CCC1=CCC1>>CCC1(BO)CCC1  -141 ± 2  56 ± 2
C=CO.NCC1=CCC1>>NC[C@@H]1CC[C@H]1CC=O  -145 ± 3  122 ± 3
C=C1C[Si]1(C)N.N=NCCCO>>C[C@@]1(N/N=C\CCO)C[Si@]1(C)N  -129 ± 4  125 ± 4
C1=CCC=C1.CC(=O)NC1=CCC1>>CC(=O)N[C@@H]1CC[C@H]1C1C=CC=C1  -108 ± 4  146 ± 4
CC(=O)C1CO1.CCCP>>CCCP[C@@](C)(O)[C@@H]1CO1  -55 ± 3  168 ± 3
C#CCC1=CCC1.C#N>>C=NC=C=CC1=CCC1  -29 ± 3  177 ± 3
C=N[Si](C)(C)Cl.[C-]#[N+]C(=O)Cl>>C[Si](C)(Cl)NC=C=NC(=O)Cl  -103 ± 3  200 ± 3
C1=CCC1.Oc1ccccc1>>OC1=CC[C@@H]([C@@H]2C=CC2)C=C1  +39 ± 2  215 ± 2
Oc1ccccc1.[SiH3]C1=CCC1>>O[C@@]1([C@H]2CCC2=[SiH2])C=CC=CC1  +117 ± 4  255 ± 4
CCO.COC(=O)C1=CCC1>>COC(=O)[C@@H]1CC[C@H]1[C@H](C)O  -137 ± 2  305 ± 2